Loss of water, calculated reaction energy (gas phase, no zero-point energy; products apart; closed-shell steps only; ±0.6 kcal/mol)

reaction energy in kcal/mol
- CC/C(=C\C(O)O)CCl → C/C=C(/C=C/O)CCl.O: 14
- CSC(C)(C=C=O)CCO → C=CC(C)(C=C=O)SC.O: 11
- C#CC(O)(C=C)CC → C#C/C(C=C)=C\C.O: 5
- C[C@@H]1[C@H](O)NCC1(C)C → CC1C=NCC1(C)C.O: 9
- CNC(/C=N/O)C(C)C → CNC(C#N)C(C)C.O: -33
- CSCC(C)(O)[SiH3] → CSCC(C)=[SiH2].O: 28